Ring closure (ring of 6), calculated barrier and reaction energy (gas phase, no zero-point energy; ±0.03 eV)

barrier, reaction energy in eV
C=C/C(CCl)=N\C#N → ClCC1=CCN=C=N1: 1.94, 1.32
CC1CCC(N=C=O)=C1C=S → CC1CCc2nc(=O)scc21: 0.17, -0.48
C=C=C=NC1=C[C@@H]2CO[C@H]12 → C1#CN=C2[C@H]3OC[C@H]3[C@H]2C1: 2.26, 1.04
C#C/C=C(/N)C(=C)C → CC1=C(N)C=C=CC1: 1.54, 0.48
C#C/C(OC)=C1/COCC1=C → COC1=C=CCC2=C1COC2: 1.29, 0.14
C=C(CS)/C(F)=C1/CC1=C → FC1=C(CS)CCC2=C1C2: 1.58, -0.02